Computed reactions, easiest found (gas phase, no zero-point energy; reactants and products apart; closed-shell steps only)

product, barrier, reaction energy (kcal/mol)

**C=C/C(CO)=C(/O)C(C)C**
C=CC(=C)C(=O)C(C)C.O	30.8 ± 0.4	4.6 ± 0.4
CC(C)C1(O)CC=C1CO	43.3 ± 0.4	13.1 ± 0.4


**C=C1CC=CC(SO)=N1**
C=C1C=CC=C(SO)N1	57.5 ± 0.6	-2.0 ± 0.6


**C=P.O=[N+]([O-])c1ccc(COO)cc1**
CPOOCc1ccc([N+](=O)[O-])cc1	26.7 ± 1.0	-38.6 ± 1.0